Partners for SCc1ccncc1: lowest calculated barriers found (gas phase, electronic energies; relative to separate molecules; products apart, ions in contact; from a machine-learned potential)

| partner | products | barrier (kJ/mol) | reaction energy (kJ/mol) |
|---|---|---|---|
| ozone | O=[S+]Cc1ccncc1.[O-]O | 39 ± 3 | -204 ± 9 |
| borane | BC1(CS)C=CN=CC1 | 61 ± 3 | -6 ± 3 |
| vinyl alcohol | O=CCC1C=C(CS)C=CN1 | 90 ± 3 | -5 ± 3 |
| diazomethane | SCC1=CC=N[C@H]2CN=N[C@@H]12 | 92 ± 3 | -37 ± 3 |
| phosphaethene | CPC1C=NC=C/C1=C\S | 109 ± 3 | -21 ± 3 |
| cyclopentadiene | SCC1=C[C@H]2N=C[C@@H]1[C@H]1CC=C[C@H]12 | 118 ± 4 | -23 ± 4 |
| imidazole | SCC1=C[C@H]2N=C[C@@H]1[C@H]1N=CN[C@H]12 | 148 ± 4 | +41 ± 4 |
| pyrrole | SCC1=C[C@H]2N=C[C@@H]1[C@H]1C=CN[C@H]12 | 164 ± 4 | +67 ± 4 |
| silane | [SiH3]C1C=NCC=C1CS | 176 ± 3 | +2 ± 3 |
| formic acid | O.O=CSCc1ccncc1 | 188 ± 3 | +8 ± 3 |